Computed reactant, transition state and product (electronic energies, gas phase; ±0.3 kcal/mol)

C=C=CCC(O)CC → C=CC=C.CCC=O (loss of butadiene)

Start (Å)
C -0.58 -0.16 3.72
C -0.58 -0.55 2.48
C -0.57 -0.96 1.23
C 0.68 -1.07 0.40
C 0.79 0.07 -0.63
O 0.88 1.32 0.03
C -0.34 0.06 -1.65
C -0.15 1.11 -2.73
H -0.68 0.88 3.98
H -0.48 -0.88 4.53
H -1.51 -1.22 0.77
H 1.56 -1.03 1.05
H 0.69 -2.02 -0.13
H 1.73 -0.05 -1.16
H 0.20 1.35 0.70
H -0.40 -0.94 -2.09
H -1.29 0.23 -1.13
H 0.77 0.92 -3.28
H -0.08 2.10 -2.29
H -0.98 1.10 -3.44

Saddle point (Å), 43.7 kcal/mol above the start
C -0.38 0.26 3.44
C -0.34 -0.05 2.15
C -0.48 -1.13 1.28
C 0.59 -1.43 0.44
C 0.71 0.15 -0.59
O 0.69 1.18 0.19
C -0.37 0.05 -1.66
C -0.20 1.18 -2.67
H -0.24 1.28 3.77
H -0.52 -0.50 4.20
H -1.49 -1.42 0.98
H 1.58 -1.36 0.88
H 0.47 -2.22 -0.29
H 1.71 -0.12 -0.96
H 0.05 0.80 1.31
H -0.30 -0.92 -2.16
H -1.35 0.12 -1.18
H 0.79 1.15 -3.12
H -0.32 2.15 -2.18
H -0.94 1.10 -3.47

Product (Å), -1.7 kcal/mol from the start
C -1.60 -0.24 2.53
C -0.39 -0.52 2.03
C -0.07 -1.79 1.40
C 1.15 -2.09 0.92
C 1.32 0.96 -0.91
O 1.77 1.36 0.13
C -0.14 0.90 -1.25
C -0.42 1.60 -2.58
H -1.81 0.71 2.99
H -2.40 -0.96 2.49
H -0.87 -2.52 1.32
H 1.96 -1.38 0.98
H 1.35 -3.05 0.46
H 2.00 0.60 -1.71
H 0.40 0.22 2.06
H -0.40 -0.16 -1.33
H -0.71 1.32 -0.43
H 0.18 1.18 -3.38
H -0.21 2.66 -2.51
H -1.47 1.48 -2.86

Changing bonds at start, saddle and product (Å; atoms numbered as listed): C4–C5 1.53, 1.89, 3.56; O6–H15 0.96, 1.34, 2.63; C2–H15 2.71, 1.26, 1.08